Calculated reaction energies (gas phase, no zero-point energy; products apart; ±0.4 kcal/mol)

CC1=C[NH:1][N:2]1N → C/C(C=[NH:1])=[N:2]\N (ring opening): broken N1–N2; ΔE = -44.3 kcal/mol

CC1=C[NH:1][N:2]1[NH2:3] → CC1=C[N:1]=[N:2]1.[NH3:3] (loss of ammonia): broken N1–H4, N2–N3; formed N3–H4; ΔE = 26.4 kcal/mol

C[C:1]1=CN[N:2]1[NH2:3] → C[C:1]1([NH2:3])C=[NH+][N-:2]1 ([1,2] shift of a group): broken N2–N3; formed C1–N3; ΔE = 0.5 kcal/mol